Isomers, calculated energies in kcal/mol (electronic energies, gas phase; best shapes found; from a machine-learned potential)

| isomer | energy |
|---|---|
| COC1NC(=O)NO1 | 0.0 |
| CO/C=N/C(=O)ON | 6.3 ± 0.6 |
| COC(N=C=O)ON | 13.4 ± 0.6 |
| COC1N=C(O)NO1 | 13.8 ± 0.6 |

---

| isomer | energy |
|---|---|
| C=CCCCCCOC | 0.0 |
| CC[C@H]1CC[C@@H]1COC | 0.9 ± 0.4 |
| COCCCCC1CC1 | 5.3 ± 0.4 |

---

| isomer | energy |
|---|---|
| NCC1=CC(=O)[C@H]2C[C@@H]12 | 0.0 |
| C=[O+][c-]1ccc(CN)c1 | 50.4 ± 2.1 |
| N/C=C1\C=C2CC1CO2 | 67.2 ± 2.1 |
| NCC1=C[C-]2CC1C=[O+]2 | 89.0 ± 2.1 |
| NCC1=CC2=CC1CO2 | 101.0 ± 2.1 |

---

| isomer | energy |
|---|---|
| CC#CCCCCC(=O)O | 0.0 |
| C/C=C1\CCCC=C(O)O1 | 8.3 ± 0.4 |
| CC1=C=CCCCC1(O)O | 22.2 ± 0.4 |

---

| isomer | energy |
|---|---|
| CC1(C)NCSC1=O | 0.0 |
| C=NC(C)(C)C(=O)S | 19.4 ± 0.6 |
| C=NC(C)(C)C(O)=S | 21.8 ± 0.6 |

---

| isomer | energy |
|---|---|
| CC(C)=NC(C)O | 0.0 |
| C=C(C)NC(C)O | 1.0 ± 0.5 |
| CC1NC(C)(C)O1 | 10.0 ± 0.5 |

---

| isomer | energy |
|---|---|
| CC(=O)OCCCP(C)(C)=O | 0.0 |
| CC(=O)OCCC=P(C)(C)O | 35.2 ± 0.8 |
| C=P(C)(O)CCCOC(C)=O | 36.7 ± 0.8 |
| CC1(O)OCCC=P(C)(C)O1 | 46.5 ± 0.8 |

---

| isomer | energy |
|---|---|
| ClCC1C2CCCN1CCC2 | 0.0 |
| C=CN1CCC[C@H](C)[C@H]1CCl | 7.8 ± 0.8 |
| C=CC[C@H](C)[C@@H](CCl)/N=C/C | 20.4 ± 0.8 |
| C=CC[C@H](C)[C@@H](CCl)/N=C\C | 22.0 ± 0.8 |
| C=CN(/C=C/Cl)CCCCC | 28.8 ± 0.8 |

---

| isomer | energy |
|---|---|
| CCCC(N)=S | 0.0 |
| CCCC(=N)S | 10.9 ± 0.4 |
| CC/C=C(/N)S | 16.7 ± 0.4 |
| CC/C=C(/[NH3+])[S-] | 36.2 ± 0.4 |

---

| isomer | energy |
|---|---|
| CS(=O)CCCB(O)O | 0.0 |
| [CH2-][S+](O)CCCB(O)O | 26.5 ± 0.6 |
| C[S+](O)[CH-]CCB(O)O | 30.2 ± 0.6 |
| [CH2-][S+](C)OCCB(O)O | 32.4 ± 0.6 |
| C[S+](O)CCC=[B-](O)O | 50.6 ± 0.7 |